Easiest reactions found, calculated (gas phase, no zero-point energy; reactants and products apart; closed-shell steps only)

reactant: C/C(=C/F)CCl.CC(C)/N=C/F
product: C/C(=C\Cl)[C@H](F)[C@@H](F)NC(C)C
barrier: 34.2 ± 0.9 kcal/mol
reaction energy: -19.2 ± 0.9 kcal/mol

reactant: C/C(=C/F)CCl.CC(C)/N=C/F
product: CC(C)=N[C@H](F)[C@@](C)(CF)CCl
barrier: 39.4 ± 0.8 kcal/mol
reaction energy: -25.2 ± 0.8 kcal/mol

reactant: C/C(=C/F)CCl.CC(C)/N=C/F
product: C=C(CCl)[C@H](F)[C@@H](F)NC(C)C
barrier: 39.6 ± 0.8 kcal/mol
reaction energy: -17.1 ± 0.8 kcal/mol

reactant: C/C(=C/F)CCl.CC(C)/N=C/F
product: C[C@H](CCl)[C@@H](F)C(C)(C)/N=C/F
barrier: 88.2 ± 0.8 kcal/mol
reaction energy: -21.5 ± 0.8 kcal/mol

reactant: C/C(=C/F)CCl.CC(C)/N=C/F
product: C[C@H](C[C@](C)(CF)CCl)/N=C/F
barrier: 100.1 ± 0.8 kcal/mol
reaction energy: -22.1 ± 0.8 kcal/mol

reactant: CN(S)C#CN.S=C/C(Br)=C\Cl
product: CN(S)C(=C=[NH2+])C([S-])/C(Br)=C\Cl
barrier: 1.4 ± 0.8 kcal/mol
reaction energy: -8.3 ± 0.9 kcal/mol

reactant: CN(S)C#CN.S=C/C(Br)=C\Cl
product: CN(C#CN)SC(S)/C(Br)=C\Cl
barrier: 15.5 ± 0.8 kcal/mol
reaction energy: -24.5 ± 0.8 kcal/mol

reactant: CN(S)C#CN.S=C/C(Br)=C\Cl
product: CN(S)C(=C=N)C(Br)(C=S)CCl
barrier: 26.9 ± 0.8 kcal/mol
reaction energy: -41.6 ± 0.9 kcal/mol

reactant: CNC1CCOCC1
product: C=CC(CCO)NC
barrier: 82.7 ± 0.6 kcal/mol
reaction energy: 11.3 ± 0.6 kcal/mol

reactant: CNC1CCOCC1
product: CCC(CC=O)NC
barrier: 91.5 ± 2.1 kcal/mol
reaction energy: 2.9 ± 0.6 kcal/mol

reactant: CNC1CCOCC1
product: CCOCC/C=N/C
barrier: 102.1 ± 0.6 kcal/mol
reaction energy: 12.6 ± 0.6 kcal/mol

reactant: CNC1CCOCC1
product: CCOCC/C=N\C
barrier: 108.8 ± 0.6 kcal/mol
reaction energy: 16.4 ± 0.6 kcal/mol

reactant: C=C1CN/C1=C(/C)N
product: C=C(N)C1=C(C)CN1
barrier: 43.8 ± 0.6 kcal/mol
reaction energy: 1.6 ± 0.6 kcal/mol

reactant: C=C1CN/C1=C(/C)N
product: C/C(N)=C1/N2CC12C
barrier: 86.4 ± 0.6 kcal/mol
reaction energy: 25.5 ± 0.6 kcal/mol

reactant: C/C=C(\C)OCN(C)C=S
product: C=[N+](C)[C@H]([S-])[C@H](C)C(C)=O
barrier: 33.1 ± 0.7 kcal/mol
reaction energy: 12.4 ± 0.7 kcal/mol

reactant: C/C=C(\C)OCN(C)C=S
product: CC1=C(C)SCN(C)CO1
barrier: 86.9 ± 2.2 kcal/mol
reaction energy: 1.4 ± 0.7 kcal/mol

reactant: C/C=C(\C)OCN(C)C=S
product: C/C=C\C.CN(C=O)C=S
barrier: 92.1 ± 0.7 kcal/mol
reaction energy: 0.3 ± 0.7 kcal/mol

reactant: CC(C)(Br)[C@H](Cl)[C@H](N)CO
product: Br.CC(C)=C(Cl)C(N)CO
barrier: 45.5 ± 0.7 kcal/mol
reaction energy: 19.5 ± 0.8 kcal/mol

reactant: CC(C)(Br)[C@H](Cl)[C@H](N)CO
product: Br.C=C(C)[C@H](Cl)[C@H](N)CO
barrier: 49.8 ± 0.7 kcal/mol
reaction energy: 20.1 ± 0.8 kcal/mol

reactant: CC(C)(Br)[C@H](Cl)[C@H](N)CO
product: CC(C)(Br)C(Cl)CC=O.N
barrier: 71.9 ± 0.7 kcal/mol
reaction energy: 5.0 ± 0.7 kcal/mol

reactant: CC(C)(Br)[C@H](Cl)[C@H](N)CO
product: CC(C)(Br)[C@H](Cl)[C@H]([NH3+])[CH-]O
barrier: 76.5 ± 0.7 kcal/mol
reaction energy: 72.2 ± 0.7 kcal/mol

reactant: C/C(N)=N\OCC1(O)CC1
product: CC(=N)NOCC1(O)CC1
barrier: 49.7 ± 0.7 kcal/mol
reaction energy: 7.2 ± 0.7 kcal/mol

reactant: C/C(N)=N\OCC1(O)CC1
product: C=C(N)NOCC1(O)CC1
barrier: 80.6 ± 0.7 kcal/mol
reaction energy: 16.7 ± 0.7 kcal/mol

reactant: C/C(N)=N\OCC1(O)CC1
product: C/C(N)=N\OC=C1CC1.O
barrier: 84.9 ± 0.7 kcal/mol
reaction energy: 23.8 ± 0.7 kcal/mol

reactant: CC[C@]1(C)OCC[C@H]1C
product: C=C(CC)C(C)CCO
barrier: 64.3 ± 0.4 kcal/mol
reaction energy: 13.6 ± 0.4 kcal/mol

reactant: CC[C@]1(C)OCC[C@H]1C
product: C/C=C(\C)C(C)CCO
barrier: 67.3 ± 0.4 kcal/mol
reaction energy: 12.8 ± 0.4 kcal/mol

reactant: CC[C@]1(C)OCC[C@H]1C
product: C=C[C@@H](C)[C@@](C)(O)CC
barrier: 86.5 ± 0.4 kcal/mol
reaction energy: 9.2 ± 0.4 kcal/mol

reactant: CC[C@]1(C)OCC[C@H]1C
product: C/C=C(/C)OCCCC
barrier: 106.9 ± 0.4 kcal/mol
reaction energy: 17.4 ± 0.4 kcal/mol

reactant: CC[C@]1(C)OCC[C@H]1C
product: C.C/C=C1\OCCC1C
barrier: 107.4 ± 0.4 kcal/mol
reaction energy: 16.8 ± 0.4 kcal/mol